Computed reactant, transition state and product (gas phase, electronic energies; from a machine-learned potential, ±1.9 kJ/mol)

NCC(=O)CC(=O)[O-] → N/C=C(\[O-])CC(=O)O ([1,5] hydrogen shift)

Start (Å)
O 1.3 -0.7 1.3
C 0.5 -0.0 0.7
C -1.0 -0.1 1.1
C -1.8 -0.7 -0.1
O -3.0 -0.7 0.0
O -1.1 -1.0 -1.1
C 1.0 0.9 -0.4
N 1.6 0.1 -1.5
H -1.3 1.0 1.2
H -1.2 -0.7 2.0
H 1.7 1.6 0.1
H 0.1 1.4 -0.8
H 2.3 -0.4 -1.0
H 0.9 -0.5 -1.8

Saddle point (Å), 84 kJ/mol above the start
O 1.2 -1.1 1.1
C 0.5 -0.2 0.6
C -0.9 0.1 1.1
C -2.0 -0.3 0.1
O -3.1 -0.6 0.5
O -1.6 -0.2 -1.2
C 0.9 0.5 -0.6
N 2.2 0.3 -1.1
H -1.0 1.1 1.4
H -1.1 -0.5 2.0
H 0.6 1.6 -0.5
H -0.4 0.1 -1.1
H 2.6 -0.4 -0.5
H 2.1 -0.2 -2.0

Product (Å), +71 kJ/mol from the start
O 1.1 -1.3 0.9
C 0.5 -0.2 0.5
C -0.9 0.1 1.1
C -2.0 -0.4 0.2
O -3.1 -0.7 0.5
O -1.7 -0.4 -1.2
C 1.0 0.6 -0.4
N 2.3 0.4 -1.0
H -1.0 1.2 1.1
H -1.0 -0.3 2.0
H 0.6 1.7 -0.5
H -0.7 -0.1 -1.2
H 2.7 -0.4 -0.4
H 2.3 0.1 -1.9

Changing bonds at start, saddle and product (Å; atoms numbered as listed): C7–H12 1.09, 1.48, 2.05; O6–H12 2.73, 1.18, 1.00


OCC(O)CC1CCC1 → O.OC/C=C/C1CCC1 (loss of water)

Start (Å)
C 2.8 -0.1 -0.9
O 2.9 1.2 -1.1
C 1.6 -0.4 -0.1
O 1.6 0.3 1.2
C 0.3 -0.1 -0.8
C -1.0 -0.4 -0.0
C -1.4 0.4 1.2
C -2.9 0.2 0.7
C -2.3 -0.2 -0.7
H 2.8 -0.6 -1.8
H 3.7 -0.5 -0.3
H 2.8 1.7 -0.3
H 1.6 -1.5 0.2
H 2.3 -0.1 1.7
H 0.3 1.0 -1.0
H 0.3 -0.6 -1.7
H -0.9 -1.5 0.3
H -1.2 0.1 2.2
H -1.1 1.5 1.0
H -3.6 1.0 0.8
H -3.3 -0.7 1.2
H -2.2 0.7 -1.3
H -2.8 -1.0 -1.3

Saddle point (Å), 287 kJ/mol above the start
C 2.9 -0.3 -0.6
O 3.0 0.6 -1.6
C 1.5 -0.3 -0.0
O 1.4 1.8 0.2
C 0.3 -0.2 -0.8
C -1.0 -0.7 -0.2
C -1.3 -0.5 1.3
C -2.8 -0.2 0.8
C -2.3 0.0 -0.6
H 3.1 -1.3 -1.0
H 3.6 -0.1 0.2
H 2.6 1.4 -1.3
H 1.4 -0.6 1.0
H 1.5 2.6 0.7
H 0.4 1.0 -0.5
H 0.5 -0.3 -1.9
H -1.1 -1.8 -0.5
H -1.1 -1.3 2.0
H -0.8 0.4 1.6
H -3.3 0.5 1.4
H -3.4 -1.2 0.9
H -2.1 1.1 -0.7
H -2.9 -0.3 -1.4

Product (Å), +31 kJ/mol from the start
C 2.8 -0.1 -0.5
O 2.8 0.3 -1.8
C 1.5 -0.5 0.1
O 1.3 2.6 -0.9
C 0.4 -0.5 -0.7
C -1.0 -0.9 -0.1
C -1.3 -1.0 1.4
C -2.7 -0.5 1.1
C -2.1 0.1 -0.2
H 3.5 -1.0 -0.4
H 3.3 0.6 0.2
H 2.5 1.2 -1.8
H 1.4 -0.8 1.1
H 0.7 3.3 -1.2
H 0.8 1.9 -0.5
H 0.4 -0.3 -1.7
H -1.3 -1.8 -0.6
H -1.2 -2.0 1.8
H -0.6 -0.3 2.0
H -3.1 0.2 1.9
H -3.4 -1.3 0.9
H -1.7 1.1 -0.0
H -2.8 0.2 -1.0

Changing bonds at start, saddle and product (Å; atoms numbered as listed): C3–O4 1.43, 2.13, 3.24; C5–H15 1.09, 1.25, 2.47; O4–H15 2.61, 1.42, 0.96